Loss of ketene: 6 computed examples (electronic energies, gas phase; products apart; closed-shell steps only; machine-learned potential, ±0.6 kcal/mol)

(barrier, reaction energy; kcal/mol)
C#COC(CC)CC=C>>C=C/C=C\CC.C=C=O  32  -18
C=COC(N)(CC)N=C>>C=C=O.CC/C(N)=N/C  39  0
CC(=O)OCC(=O)CCO>>C=C=O.O=C(CO)CCO  80  +36
CC#CCC(=O)CC(O)NC(C)=O>>C=C=O.CC#CCC(=O)CC(N)O  81  +41
CC(=O)CC(O)C(F)F>>C=C=O.CC(O)C(F)F  94  +29
CC(=O)CC(O)[Si](C)(C)C>>C=C=O.CC(O)[Si](C)(C)C  95  +31